Calculated reaction path (electronic energies, gas phase; ±0.6 kcal/mol)

CSCC1(Br)CSCO1 → Br.CSCC1=CSCO1 (loss of hydrogen bromide)

18
reactant, positions in Å
C 1.308 -1.513 2.708
S 1.266 -1.420 0.910
C 0.299 0.100 0.771
C -0.448 0.206 -0.541
Br -1.857 -1.209 -0.602
C -1.148 1.553 -0.727
S -1.239 1.809 -2.518
C -0.173 0.351 -2.812
O 0.441 0.034 -1.582
H 1.925 -2.370 2.965
H 0.308 -1.661 3.111
H 1.756 -0.619 3.137
H -0.422 0.140 1.586
H 0.962 0.965 0.835
H -0.538 2.335 -0.277
H -2.140 1.553 -0.286
H -0.781 -0.487 -3.152
H 0.610 0.586 -3.523

18
transition state, 32.5 kcal/mol above the reactant
C 1.848 -1.214 2.592
S 1.754 -1.009 0.805
C 0.365 0.138 0.801
C -0.061 0.549 -0.546
Br -3.016 -0.941 -0.349
C -1.106 1.493 -0.793
S -1.048 1.843 -2.557
C -0.438 0.168 -2.767
O 0.343 -0.133 -1.551
H 2.615 -1.963 2.775
H 0.901 -1.573 2.987
H 2.135 -0.284 3.079
H -0.545 -0.351 1.192
H 0.563 1.023 1.406
H -1.157 2.354 -0.140
H -2.019 0.748 -0.558
H -1.239 -0.569 -2.764
H 0.234 0.072 -3.611

18
product, 15.5 kcal/mol relative to the reactant
C 2.160 -0.877 2.577
S 2.075 -0.368 0.853
C 0.280 -0.091 0.780
C -0.114 0.398 -0.562
Br -3.758 -0.269 -0.135
C -0.568 1.609 -0.907
S -0.785 1.768 -2.643
C -0.640 -0.051 -2.740
O 0.066 -0.492 -1.585
H 3.203 -1.090 2.795
H 1.572 -1.777 2.745
H 1.816 -0.081 3.234
H -0.231 -1.029 1.001
H 0.002 0.654 1.526
H -0.693 2.443 -0.239
H -2.538 0.443 -0.337
H -1.635 -0.497 -2.741
H -0.082 -0.343 -3.623

Changing bonds at start, saddle and product (Å; atoms numbered as listed): C4–Br5 2.00, 3.31, 3.73; C6–H16 1.08, 1.20, 2.36; Br5–H16 2.79, 1.97, 1.43